Computed reactions and their energies (gas phase, electronic energies; reactants and products apart)

# CCCC(=O)C(=O)C(C)(N)O
  CCCC(=O)C(=O)C(C)=O.N   energy change 64 ± 3 kJ/mol  (loss of ammonia)
  CC(N)=O.CCCC(O)=C=O   energy change 104 ± 3 kJ/mol
  CCCC(=O)C(=O)C(C)=N.O   energy change 67 ± 3 kJ/mol  (loss of water)
  C=CC.CC(N)(O)C(=O)C=O   energy change 141 ± 3 kJ/mol  (loss of propene)


# N=NC(=O)[C@H]1CN[C@H]1CN
  C=NC(/C=C(\O)N=N)CN   energy change -17 ± 3 kJ/mol


# CC(C)C1CCNC1=O
  CC(C)C1CCN=C1O   energy change 51 ± 3 kJ/mol  ([1,3] hydrogen shift)
  CC(C)C1=C(O)NCC1   energy change 117 ± 3 kJ/mol  ([1,3] hydrogen shift)
  CC(C)C(C=O)CC=N   energy change 133 ± 3 kJ/mol
  CC(C)CCCN=C=O   energy change 54 ± 3 kJ/mol
  C=CC(C(=N)O)C(C)C   energy change 106 ± 3 kJ/mol
  C=CN/C(O)=C/C(C)C   energy change 169 ± 3 kJ/mol
  C=NC(=O)C(C)C(C)C   energy change 113 ± 3 kJ/mol


# C/N=C(\Cl)ON.NN=C=C(N)O
  C/N=C(ON)\C(=N\N)C(=N)O.Cl   energy change -165 ± 4 kJ/mol
  C=N[C@](Cl)(ON)[C@@](N)(O)/C=N\N   energy change -148 ± 4 kJ/mol  (addition)
  C/N=C(\Cl)OC(N)=C=NN.NO   energy change 9 ± 4 kJ/mol


# C[C@H]1C[C@H]1N(C)Br
  Br.C=CC/C=N/C   energy change -41 ± 2 kJ/mol  (loss of hydrogen bromide)
  C/N=C/C(C)CBr   energy change -136 ± 2 kJ/mol
  C[C@H](Br)[C@H]1CN1C   energy change -73 ± 2 kJ/mol


# CCC(=O)C(F)P
  CC[C@]1(O)P[C@@H]1F   energy change 55 ± 2 kJ/mol
  CCC(=O)C=P.F   energy change 33 ± 2 kJ/mol  (loss of hydrogen fluoride)
  CC/C(=C\F)OP   energy change 37 ± 2 kJ/mol  ([1,3] shift of a group)
  CC/C(O)=C(\F)P   energy change 34 ± 2 kJ/mol  ([1,3] hydrogen shift)
  C/C=C(/O)C(F)P   energy change 47 ± 2 kJ/mol  ([1,3] hydrogen shift)
  CCC=O.FC=P   energy change 119 ± 2 kJ/mol
  C/C=C(\O)C(F)P   energy change 43 ± 2 kJ/mol  ([1,3] hydrogen shift)


# C=C(OC=C=S)PO
  [OH+]=[PH]=C1CC([S-])=CO1   energy change -15 ± 9 kJ/mol  (ring closure (ring of 5))
  C=C1OCC(=S)OP1   energy change -104 ± 2 kJ/mol


# C[C@H](O)O[C@@](C)(O)C=N
  CC(=O)C=N.CC(O)O   energy change 43 ± 3 kJ/mol
  CC(O)(O)C=N.CC=O   energy change 48 ± 3 kJ/mol  (loss of acetaldehyde)
  C.CC(O)(C=N)OC=O   energy change 6 ± 3 kJ/mol  (loss of methane)